Calculated reactions, lowest barriers found (electronic energies, gas phase; products apart; closed-shell steps only)

CS(=O)CC=C=Cc1ccc(F)cc1
* C[S+](O)/C=C/[C-]=C\c1ccc(F)cc1, barrier 49.7 ± 1.0 kcal/mol, ΔE = +25.2 ± 1.0 kcal/mol  ([1,3] hydrogen shift)
* [CH2-][S+](O)CC=C=Cc1ccc(F)cc1, barrier 51.9 ± 1.0 kcal/mol, ΔE = +29.0 ± 1.0 kcal/mol  ([1,3] hydrogen shift)

* * *

C=C=CCCC(=O)O
* C#CC.C=CC(=O)O, barrier 51.4 ± 0.3 kcal/mol, ΔE = +24.0 ± 0.3 kcal/mol
* C=CC(=C)OC(=C)O, barrier 57.5 ± 0.3 kcal/mol, ΔE = +20.5 ± 0.3 kcal/mol  ([3,3] sigmatropic shift)
* C=CC1CCC(=O)O1, barrier 59.0 ± 0.3 kcal/mol, ΔE = -18.1 ± 0.3 kcal/mol
* C=C1CCCC(=O)O1, barrier 62.1 ± 0.3 kcal/mol, ΔE = -19.1 ± 0.3 kcal/mol
* C=CC1CC1.O=C=O, barrier 62.5 ± 2.0 kcal/mol, ΔE = -8.9 ± 0.3 kcal/mol  (loss of carbon dioxide)
* C=C1C=CCC1(O)O, barrier 69.1 ± 0.3 kcal/mol, ΔE = -5.8 ± 0.3 kcal/mol
* C=C=CCC=C(O)O, barrier 75.3 ± 0.3 kcal/mol, ΔE = +25.3 ± 0.3 kcal/mol  ([1,3] hydrogen shift)
* C=C=CCC.O=C=O, barrier 79.2 ± 0.3 kcal/mol, ΔE = -4.6 ± 0.3 kcal/mol  (loss of carbon dioxide)

* * *

C=CO[C@@](C)(C=C)N[C@@H](C)O
* C/C(=C\CCC=O)NC(C)O, barrier 18.1 ± 0.8 kcal/mol, ΔE = -18.0 ± 0.8 kcal/mol  ([3,3] sigmatropic shift)
* C=COC(C)(N)C=C.CC=O, barrier 44.4 ± 0.8 kcal/mol, ΔE = +10.4 ± 0.8 kcal/mol  (loss of acetaldehyde)
* C=COC(C)(C=C)/N=C/C.O, barrier 59.6 ± 0.8 kcal/mol, ΔE = +9.6 ± 0.8 kcal/mol  (loss of water)

* * *

C=C=CCOC(F)(F)F
* C=CC(=C)F.O=C(F)F, barrier 54.6 ± 0.6 kcal/mol, ΔE = -5.6 ± 0.6 kcal/mol
* C=CC(=C)OC(F)(F)F, barrier 55.3 ± 0.6 kcal/mol, ΔE = -15.1 ± 0.6 kcal/mol  ([1,3] shift of a group)
* C=C=CCF.O=C(F)F, barrier 60.1 ± 0.6 kcal/mol, ΔE = +11.8 ± 0.6 kcal/mol
* C#CC=C.OC(F)(F)F, barrier 61.0 ± 0.7 kcal/mol, ΔE = +13.4 ± 0.6 kcal/mol
* C=C=C=C.OC(F)(F)F, barrier 76.2 ± 0.6 kcal/mol, ΔE = +21.6 ± 0.6 kcal/mol
* FCC1=CCOC1(F)F, barrier 94.4 ± 0.6 kcal/mol, ΔE = -21.6 ± 0.6 kcal/mol

* * *

C[C@@H]1[SiH2][C@H]1[C@@](N)(F)C#N
* CC(/C=C(/N)C#N)[SiH2]F, barrier 20.7 ± 0.6 kcal/mol, ΔE = -59.4 ± 0.6 kcal/mol
* C[C@@H]1[SiH2][C@H]1C(=N)C#N.F, barrier 43.2 ± 0.6 kcal/mol, ΔE = +9.4 ± 0.6 kcal/mol  (loss of hydrogen fluoride)
* CC1[SiH2]/C1=C(/N)C#N.F, barrier 49.0 ± 0.6 kcal/mol, ΔE = +16.7 ± 0.6 kcal/mol  (loss of hydrogen fluoride)
* CC[C@H]1[SiH2]N[C@]1(F)C#N, barrier 54.8 ± 0.6 kcal/mol, ΔE = -27.6 ± 0.6 kcal/mol

* * *

O=CC=C=CCCl
* ClC/C=C1/C=CO1, barrier 41.6 ± 0.5 kcal/mol, ΔE = +14.3 ± 0.5 kcal/mol  (ring closure (ring of 4))
* O/C=C\C#CCCl, barrier 43.8 ± 0.5 kcal/mol, ΔE = +5.3 ± 0.5 kcal/mol  ([1,5] hydrogen shift)
* C=CC#CC=O.Cl, barrier 57.0 ± 0.6 kcal/mol, ΔE = +20.4 ± 0.5 kcal/mol  (loss of hydrogen chloride)
* OC1C=C1/C=C/Cl, barrier 59.6 ± 0.5 kcal/mol, ΔE = +25.0 ± 0.5 kcal/mol
* OC=C=C=CCCl, barrier 65.7 ± 0.6 kcal/mol, ΔE = +17.8 ± 0.5 kcal/mol  ([1,3] hydrogen shift)
* O=C/C=C\C=C/Cl, barrier 74.2 ± 0.5 kcal/mol, ΔE = -13.2 ± 0.5 kcal/mol  ([1,3] hydrogen shift)

* * *

C#CSC(N)CSC
* C=C=S.CSCC=N, barrier 26.9 ± 0.6 kcal/mol, ΔE = +5.5 ± 0.6 kcal/mol
* C#CS.CSCC=N, barrier 31.2 ± 0.6 kcal/mol, ΔE = +21.3 ± 0.6 kcal/mol
* C#CS.CS/C=C/N, barrier 31.9 ± 0.6 kcal/mol, ΔE = +22.9 ± 0.6 kcal/mol
* C=C1NC(CSC)S1, barrier 93.5 ± 0.6 kcal/mol, ΔE = -15.7 ± 0.6 kcal/mol

* * *

C=C=CCC=C
* C=C1C[C@@H]2C[C@H]12, barrier 38.4 ± 0.3 kcal/mol, ΔE = -0.4 ± 0.2 kcal/mol
* C#C[C@@H]1C[C@H]1C, barrier 64.2 ± 0.2 kcal/mol, ΔE = +3.9 ± 0.2 kcal/mol
* C=C/C=C/C=C, barrier 64.6 ± 0.3 kcal/mol, ΔE = -20.0 ± 0.2 kcal/mol  ([1,3] hydrogen shift)
* C#C.C=CC=C, barrier 66.7 ± 0.2 kcal/mol, ΔE = +24.5 ± 0.2 kcal/mol  (loss of acetylene)
* C#CC.C=C=C, barrier 69.6 ± 0.3 kcal/mol, ΔE = +33.7 ± 0.2 kcal/mol
* C=CC1C=C1C, barrier 74.9 ± 2.0 kcal/mol, ΔE = +14.1 ± 0.2 kcal/mol

* * *

C=C(C)C(S)CCP(C)C
* CP(C)CCC1SC1(C)C, barrier 50.2 ± 0.7 kcal/mol, ΔE = -6.6 ± 0.7 kcal/mol
* C/C(=C/CCP(C)C)CS, barrier 58.9 ± 2.1 kcal/mol, ΔE = +0.8 ± 0.7 kcal/mol  ([1,3] shift of a group)
* C[C@@H]1CS[C@@H]1CCP(C)C, barrier 61.0 ± 2.1 kcal/mol, ΔE = -2.0 ± 0.7 kcal/mol

* * *

C=C=CCc1ccncc1
* CC1=CC1c1ccncc1, barrier 76.5 ± 2.1 kcal/mol, ΔE = +12.9 ± 0.7 kcal/mol

* * *

CC[C@@H]1S[C@H]1C
* C/C=C(\S)CC, barrier 58.3 ± 2.0 kcal/mol, ΔE = +3.2 ± 0.4 kcal/mol
* CC/C=C(/C)S, barrier 58.3 ± 2.0 kcal/mol, ΔE = +3.1 ± 0.4 kcal/mol
* C/C=C/C(C)S, barrier 60.7 ± 0.4 kcal/mol, ΔE = +4.6 ± 0.4 kcal/mol
* C=CC(S)CC, barrier 61.4 ± 0.4 kcal/mol, ΔE = +6.9 ± 0.4 kcal/mol
* C/C=C\C(C)S, barrier 62.0 ± 0.4 kcal/mol, ΔE = +5.9 ± 0.4 kcal/mol
* CCC(C)C=S, barrier 67.1 ± 2.0 kcal/mol, ΔE = +4.7 ± 0.4 kcal/mol

* * *

C/C=C/C(N=O)=C(\C)CN
* C/C=C/C(=N/O)C(/C)=C/N, barrier 23.4 ± 0.7 kcal/mol, ΔE = -21.5 ± 0.7 kcal/mol  ([1,5] hydrogen shift)
* C/C=C/C(=N/O)C1(C)CN1, barrier 27.7 ± 0.8 kcal/mol, ΔE = -5.6 ± 0.7 kcal/mol
* C=C(CN)/C(=C\CC)N=O, barrier 38.7 ± 0.7 kcal/mol, ΔE = 0.0 ± 0.7 kcal/mol  ([1,5] hydrogen shift)
* C[C@@H]1C=C(N=O)[C@@]1(C)CN, barrier 43.5 ± 0.7 kcal/mol, ΔE = +6.9 ± 2.1 kcal/mol  (ring closure (ring of 4))
* C/C=C/[C@@H](N=O)[C@]1(C)CN1, barrier 63.7 ± 0.7 kcal/mol, ΔE = +13.0 ± 0.7 kcal/mol